Easiest reactions found, calculated (gas phase, electronic energies; products apart)

{"reactant": "OCC1C=CC=C=N1", "reactions_ev": [{"product": "N#C/C=C\\C=C/CO", "barrier": 0.53, "reaction_energy": -1.88, "error": 0.03, "type": "ring opening"}, {"product": "OCC1=N[C]C=CC1", "barrier": 2.1, "reaction_energy": 0.35, "error": 0.03, "type": "[1,6] hydrogen shift"}, {"product": "[C]1C=C[C@H]2OC[C@H]2N1", "barrier": 2.13, "reaction_energy": 0.32, "error": 0.09}, {"product": "C1=CC2=NC(C1)CO2", "barrier": 2.21, "reaction_energy": -0.13, "error": 0.03}, {"product": "OCc1ccccn1", "barrier": 2.25, "reaction_energy": -3.22, "error": 0.03, "type": "[1,5] hydrogen shift"}, {"product": "OC[C@H]1N=C2C=C[C@@H]21", "barrier": 2.27, "reaction_energy": 1.2, "error": 0.03, "type": "ring closure (ring of 4)"}]}

{"reactant": "C[C@H]1C[C@H]1[C@@](N)(F)Br", "reactions_ev": [{"product": "Br.C[C@H]1C[C@H]1C(=N)F", "barrier": 0.74, "reaction_energy": 0.41, "error": 0.03, "type": "loss of hydrogen bromide"}, {"product": "C[C@H]1C[C@H]1C(=N)Br.F", "barrier": 1.96, "reaction_energy": 0.49, "error": 0.03, "type": "loss of hydrogen fluoride"}, {"product": "C[C@H]1C[C-]1[C@@]([NH3+])(F)Br", "barrier": 3.46, "reaction_energy": 3.19, "error": 0.02, "type": "[1,3] hydrogen shift"}]}

{"reactant": "C#CSC(O)(OC)OC", "reactions_ev": [{"product": "C=C=S.COC(=O)OC", "barrier": 0.96, "reaction_energy": -1.11, "error": 0.03}, {"product": "C#CSC(=O)OC.CO", "barrier": 1.68, "reaction_energy": -0.05, "error": 0.03, "type": "loss of methanol"}]}